Isomers by computed energy, kJ/mol (gas phase, no zero-point energy; best shapes found; from a machine-learned potential)

CC1C=CC(C)(C)C1 < C=C(C)/C=C/C(C)C < CC(C)=C=CC(C)C
0, 52 ± 1, 109 ± 1

C/N=C1\CCCSS1 < CNC(=S)CCC=S < C=NC(=S)CCCS < C=NC(=C)SSCC
0, 19 ± 2, 65 ± 2, 68 ± 2

C=N[C@H]1C(N(C)C)=CO[C@@H]1[SiH3] < C=N/C=C(/[C@H]1O[C@@H]1[SiH3])N(C)C < C=N/C=C(/C(O)C=[SiH2])N(C)C < C=N[CH-]/C(=C1/OC1[SiH3])[NH+](C)C
0, 75 ± 3, 102 ± 3, 274 ± 3

C/C(=C/N)OC(C)C(=O)Cl < C/C=C(/Cl)OC(N)C(C)=O < C=C1O[C@H](C)[C@H](Cl)O[C@@H]1N
0, 26 ± 3, 30 ± 3

CC(=S)CCl < CC1(Cl)CS1 < C/C(Cl)=C\S < C=C(Cl)CS < [CH2-]/[S+]=C(\C)Cl < C[C-]1C[S+]1Cl
0, 4 ± 1, 6 ± 1, 16 ± 1, 154 ± 2, 165 ± 2

C=C1C[C@H](O)[C@H](CC(C)(C)C)O1 < C=C1C[C@@H]([C@@H](O)CC(C)(C)C)O1 < C#CC[C@H](O)[C@@H](O)CC(C)(C)C
0, 74 ± 2, 107 ± 2